Computed reactions, easiest found (gas phase, electronic energies; products apart; from a machine-learned potential)

From F[B-](F)(F)[OH+]Cc1ccco1

| product | reaction energy (kcal/mol) | barrier (kcal/mol) | kind |
|---|---|---|---|
| F.FB(F)OCc1ccco1 | 15.2 ± 0.8 | 29.9 ± 0.8 | loss of hydrogen fluoride |
| FB(F)OCC1(F)CC=CO1 | 11.4 ± 0.8 | 45.4 ± 0.8 |  |
| F[B-](F)(F)[O+]1CC12C=CCO2 | 24.7 ± 0.8 | 67.8 ± 0.8 |  |
| F[B-](F)(F)OCC1=CCC=[O+]1 | 43.2 ± 0.8 | 74.0 ± 0.8 | [1,5] hydrogen shift |
| O/C=C\C=C=C[OH+][B-](F)(F)F | 38.3 ± 0.8 | 84.5 ± 0.8 |  |
| F[B-](F)(F)[OH+]/C=C1/C=CCO1 | 14.9 ± 0.8 | 87.5 ± 0.8 | [1,5] hydrogen shift |
| O=CC=C=CC[OH+][B-](F)(F)F | 30.7 ± 0.8 | 91.5 ± 0.8 |  |

---

From CCC1=CCSCO1

| product | reaction energy (kcal/mol) | barrier (kcal/mol) | kind |
|---|---|---|---|
| C=CC(=O)CC.C=S | 27.5 ± 0.6 | 36.4 ± 0.6 | retro-[4+2] cycloaddition |
| C=CC(CC)OC=S | 10.2 ± 0.6 | 67.9 ± 0.6 |  |
| CC=C=CCSCO | 27.7 ± 0.6 | 87.5 ± 0.6 |  |

---

From C/C=C1/CCC1=C=O

| product | reaction energy (kcal/mol) | barrier (kcal/mol) | kind |
|---|---|---|---|
| C=CC1=C(C=O)CC1 | -3.5 ± 0.3 | 35.0 ± 0.3 | [1,5] hydrogen shift |
| CC1C(=O)C2=C1CC2 | 27.6 ± 0.3 | 52.4 ± 0.3 | ring closure (ring of 4) |
| O=C1CCC2=C1CC2 | -12.3 ± 0.3 | 72.6 ± 0.3 |  |